Calculated barriers (gas phase, no zero-point energy; relative to separate molecules; closed-shell steps only; from a machine-learned potential)

product, barrier (kcal/mol)

From CSC/C(O)=[O+]\CCO
CSCC(=O)[OH+]CCO	50.4 ± 0.6  ([1,3] hydrogen shift)
From CO/C(C)=C(\F)Cl
CC(=O)C(C)(F)Cl	74.2 ± 0.5  ([1,3] shift of a group)
C=C(OC)C(F)Cl	76.2 ± 0.5  ([1,3] hydrogen shift)
C=C=C(F)Cl.CO	80.6 ± 0.5  (loss of methanol)
CO/C(F)=C(\C)Cl	100.0 ± 0.5
From CC1(Br)OCS1.CC1=NC1(C)C
CC(=O)SC[N+]1=C(C)C1(C)C.[Br-]	26.4 ± 1.1
From C=C=C=C[SiH3].CN1CC(=N)N1
C=C=C(C=[SiH2])C1(N)CN(C)N1	46.6 ± 0.8  (addition)
From C=C1OC(Br)=NCC(C)O1
C=CC/N=C(/Br)OC(C)=O	40.9 ± 0.7
C/C=C\N=C(\Br)OC(C)=O	45.9 ± 0.8
CC1CN=C(Br)CC(=O)O1	58.0 ± 0.7  ([1,3] shift of a group)
CC1CN=C(Br)OC(=O)C1	58.9 ± 2.1  ([1,3] shift of a group)
C=COC(C)/C=N\C(=O)Br	63.4 ± 0.8
C#COC(C)C/N=C(\O)Br	64.1 ± 0.7
From C=NC(C)(N)S.NCC1=C(O)C1
C/C(S)=N/C[C@]1(CN)C[C@@]1(N)O	21.8 ± 0.9
From CC(=C=N)NN.C[SiH2]C(F)=S
C[SiH2][C@H](F)S[C@@](C)(C#N)NN	2.8 ± 0.8  (addition)
C[SiH2]C(F)(S)C(=N)/C(C)=N/N	4.4 ± 0.8  (addition)
C[SiH2]N(N)C(C)=C=N.FC=S	30.1 ± 0.8
From N#C/N=C1\PC1(N)SN
N#C[N-]C(=P)C(=[NH2+])SN	5.0 ± 0.6  (ring opening)
N=C=NC1=PC1(N)SN	35.0 ± 0.7  ([1,5] hydrogen shift)
N#C/N=C1P=C\1N.NS	36.1 ± 0.6
N#CN1[C@H]2P1[C@]2(N)SN	38.8 ± 2.1
From O=C1OC12CP2
O=C1CPC1=O	18.1 ± 0.4
From C[C@]1(O)NC[C@H](N)O1
CC(=O)NCC(N)O	31.2 ± 0.6
CC(=O)OC(N)CN	40.2 ± 0.6
CC1=NCC(N)O1.O	46.1 ± 0.6  (loss of water)
CC(O)(O)NCC=N	57.5 ± 0.6
From CC(=O)c1nnc[nH]1.NC(=O)O
CC(O)(OC(N)=O)c1nnc[nH]1	9.3 ± 0.8  (addition)
CC(=O)c1nnc[nH]1.N=C(O)O	43.3 ± 0.8  (hydrogen shift, carried by another molecule)
CC(O)(OC(=N)O)c1nnc[nH]1	44.3 ± 0.8  (addition)
C.O=C(O)NC(=O)c1nnc[nH]1	83.2 ± 0.8
From CC(O)CSC(=N)O
CC(O)CS.N=C=O	31.3 ± 0.6  (loss of isocyanic acid)
CC(O)CSC(N)=O	33.8 ± 0.6  ([1,3] hydrogen shift)
C=C(C)O.NC(O)=S	56.1 ± 0.6
CC(CS)OC(=N)O	63.0 ± 0.6
C/C=C/SC(=N)O.O	65.5 ± 0.6  (loss of water)
CC(O)CSC#N.O	67.0 ± 0.6  (loss of water)
C=CCSC(=N)O.O	71.5 ± 0.6  (loss of water)
CC(O)CNC(O)=S	79.3 ± 2.1  ([1,3] shift of a group)